Calculated reactions (gas phase, no zero-point energy; relative to separate molecules; closed-shell steps only; machine-learned potential)

reactant: C#CN(OC)C(=C)CN
product: C=C=NC(=C)CN.C=O
barrier: 26.8 ± 0.6 kcal/mol

reactant: C#CN(OC)C(=C)CN
product: C#C/N=C(\C)CN.C=O
barrier: 27.9 ± 0.7 kcal/mol

reactant: CC/C(C)=C(/N)C(C)CCl
product: C=C(C)/C(N)=C(/C)CC.Cl
barrier: 59.3 ± 0.7 kcal/mol

reactant: CC/C(C)=C(/N)C(C)CCl
product: CC[C@@H](C)C(=N)[C@@H](C)CCl
barrier: 69.4 ± 0.7 kcal/mol

reactant: CC/C(C)=C(/N)C(C)CCl
product: CC/C(C)=C(/N)C(Cl)CC
barrier: 71.9 ± 0.7 kcal/mol

reactant: CC/C(C)=C(/N)C(C)CCl
product: CC[C@@H](C)[C@]1(N)C[C@H]1CCl
barrier: 78.7 ± 2.1 kcal/mol

reactant: CC/C(C)=C(/N)C(C)CCl
product: C=C/C(N)=C(/C)CC.CCl
barrier: 80.6 ± 2.1 kcal/mol

reactant: CC/C(C)=C(/N)C(C)CCl
product: C.C/C=C(C)\C(N)=C\CCl
barrier: 81.3 ± 2.1 kcal/mol

reactant: ON1CNSC1.SPCCCBr
product: ON1CSN(PCCCBr)C1.S
barrier: 42.2 ± 0.8 kcal/mol

reactant: CPON(C)C(S)CN
product: CN(C(S)CN)[PH](C)=O
barrier: 34.3 ± 2.1 kcal/mol

reactant: CPON(C)C(S)CN
product: C[P-]O[NH+](C)C(S)CN
barrier: 48.8 ± 0.6 kcal/mol